Calculated reactions, lowest barriers found (electronic energies, gas phase; products apart; from a machine-learned potential, ±0.3 kcal/mol)

reaction, reaction energy, barrier (kcal/mol)
OCC=C=C=CCO -> C#C/C=C/CO.C=O | 11.6 | 43.2
OCC=C=C=CCO -> O/C=C/C#CCCO | -14.9 | 62.6
OCC=C=C=CCO -> OCCC#CC1CO1 | 2.9 | 69.8
OCC=C=C=CCO -> C=C=C=C=CCO.O | 18.5 | 73.0